Calculated reactions, lowest barriers found (electronic energies, gas phase; products apart; closed-shell steps only; from a machine-learned potential)

From C=C=C(CC)CC(F)NC
- C=C=C(CC)C/C=N\C.F: barrier 168 ± 3 kJ/mol   reaction energy 70 ± 3 kJ/mol  (loss of hydrogen fluoride)
- C=C.CC#CCC(F)NC: barrier 238 ± 3 kJ/mol   reaction energy 100 ± 3 kJ/mol  (loss of ethylene)
- CCC1=CCN(C)C(F)C1: barrier 472 ± 3 kJ/mol   reaction energy -120 ± 3 kJ/mol

---

From C[Si](N)(O)N1CC=C1F
- C=C/C(F)=N/[Si](C)(N)O: barrier 128 ± 3 kJ/mol   reaction energy -108 ± 3 kJ/mol  (ring opening)
- C=C/C(F)=N\[Si](C)(N)O: barrier 138 ± 3 kJ/mol   reaction energy -104 ± 3 kJ/mol  (ring opening)
- C[Si](N)([O-])[N+]1=C(F)CC1: barrier 150 ± 3 kJ/mol   reaction energy 71 ± 3 kJ/mol  ([1,5] hydrogen shift)
- C[Si](N)(O)[N+]1=CC[C-]1F: barrier 255 ± 3 kJ/mol   reaction energy 140 ± 3 kJ/mol  ([1,2] hydrogen shift)
- C.N=[Si](O)N1CC=C1F: barrier 325 ± 3 kJ/mol   reaction energy 213 ± 3 kJ/mol  (loss of methane)

---

From CN(CC1CC1)N=O
- C/N=C/C1CC1.N=O: barrier 254 ± 2 kJ/mol   reaction energy 124 ± 9 kJ/mol
- C/N=[NH+]\[O-].C=C1CC1: barrier 295 ± 2 kJ/mol   reaction energy 164 ± 2 kJ/mol
- C=NC.O=NC1CC1: barrier 335 ± 2 kJ/mol   reaction energy 119 ± 2 kJ/mol
- CN1CCC(N=O)C1: barrier 411 ± 9 kJ/mol   reaction energy -37 ± 2 kJ/mol